Computed reactions, easiest found (electronic energies, gas phase; reactants and products apart; closed-shell steps only)

Start: C1=CSNOC1.NC1(F)CC1
→ FC1(NC2CCONS2)CC1: barrier 273 ± 3 kJ/mol; energy change -75 ± 3 kJ/mol  (addition)
→ FC1(NC2CONSC2)CC1: barrier 288 ± 3 kJ/mol; energy change -81 ± 3 kJ/mol  (addition)

---

Start: C=C=C(C=C)C(C)C(=C)[SiH2]O
→ C=C[C@@]12C(=C)C[C@]1([SiH2]O)[C@@H]2C: barrier 135 ± 4 kJ/mol; energy change -19 ± 3 kJ/mol
→ C=C1/C(=C\C)[C@@H](C)C(=C)[Si@@H]1O: barrier 182 ± 3 kJ/mol; energy change -144 ± 3 kJ/mol
→ C=C[C@@H]1C(=C)O[SiH2]C(=C)[C@@H]1C: barrier 269 ± 3 kJ/mol; energy change -78 ± 3 kJ/mol

---

Start: CC(C)=NC(C)O
→ C=C(C)/N=C/C.O: barrier 226 ± 2 kJ/mol; energy change +64 ± 2 kJ/mol  (loss of water)
→ C=C(C)NC(C)O: barrier 279 ± 2 kJ/mol; energy change +4 ± 2 kJ/mol  ([1,3] hydrogen shift)
→ C.C=C(C)/N=C/O: barrier 295 ± 2 kJ/mol; energy change +52 ± 2 kJ/mol  (loss of methane)
→ CC(C)=N.CC=O: barrier 332 ± 2 kJ/mol; energy change +50 ± 2 kJ/mol  (loss of acetaldehyde)
→ CC1NC(C)(C)O1: barrier 366 ± 2 kJ/mol; energy change +42 ± 2 kJ/mol

---

Start: CCCC/C(=N\C)S/C=C\Cl
→ C.CCCC1N=C1S/C=C\Cl: barrier 397 ± 9 kJ/mol; energy change +149 ± 3 kJ/mol  (loss of methane)

---

Start: CC[C@@]1(N)C[C@@H]1N
→ CCC(=N)C(C)N: barrier 234 ± 2 kJ/mol; energy change -57 ± 2 kJ/mol

---

Start: CB(N)C(=O)C(C)(N)C[SiH3]
→ CB(N)[C@@H]1O[SiH2]C[C@]1(C)N: barrier 180 ± 3 kJ/mol; energy change -147 ± 3 kJ/mol
→ CB1N[C@@]1(O)[C@@](C)(N)C[SiH3]: barrier 237 ± 3 kJ/mol; energy change +155 ± 3 kJ/mol
→ C=[SiH2].CB(N)/C(O)=C(\C)N: barrier 265 ± 3 kJ/mol; energy change +180 ± 3 kJ/mol
→ C.CC1(C[SiH3])NB(N)C1=O: barrier 271 ± 3 kJ/mol; energy change +17 ± 3 kJ/mol  (loss of methane)
→ [CH2-]C([NH3+])(C[SiH3])C(=O)B(C)N: barrier 278 ± 3 kJ/mol; energy change +239 ± 3 kJ/mol  ([1,3] hydrogen shift)
→ C/C(N)=C\[SiH3].CB(N)C=O: barrier 296 ± 3 kJ/mol; energy change +96 ± 3 kJ/mol
→ CB(N[SiH3])C(=O)C(C)(C)N: barrier 300 ± 3 kJ/mol; energy change -52 ± 3 kJ/mol
→ CB(N)C(=O)C(C)=N.C[SiH3]: barrier 417 ± 3 kJ/mol; energy change +55 ± 3 kJ/mol